Retro-[2+2] cycloaddition, calculated barrier (electronic energies, gas phase; closed-shell steps only)

barrier in kcal/mol
N=C1C=CO1 → C#C.N=C=O: 58.7 ± 0.4
FC1CC(=S)O1 → C=C=S.O=CF: 51.6 ± 0.4
CC[C@]1([SiH3])C[C@@H](S)[C@@H]1C → C/C=C(/[SiH3])CC.C=CS: 64.6 ± 2.1
ON1C(=S)N2CC12 → C1=NC1.ON=C=S: 46.6 ± 0.6
FC1CC(=S)O1 → C=CF.O=C=S: 43.3 ± 0.4
O=C(Cl)CC1CCO1 → C=CCC(=O)Cl.C=O: 65.5 ± 0.6
BrC1C[SiH2]S1 → C=CBr.[SiH2]=S: 39.1 ± 0.4
O=C(Cl)CC1CCO1 → C=C.O=CCC(=O)Cl: 66.9 ± 0.6
N=C1OC(NO)S1 → N=C=S.O=CNO: 24.5 ± 0.5
C[C@](F)(C#N)[C@H]1CCC1=O → C=C=O.C=CC(C)(F)C#N: 57.7 ± 0.7
C#C[C@H]1N=N[C@@]1(C)F → C#C/C=C(/C)F.N#N: 25.4 ± 2.1
N#COC1(Cl)OCO1 → C=O.N#COC(=O)Cl: 39.9 ± 0.6